Computed activation energies (electronic energies, gas phase; relative to separate molecules; closed-shell steps only; machine-learned potential)

reaction, barrier (kJ/mol)
O=CC1CC1 >> C1=COCC1  225 ± 1
O=CC1CC1 >> CCC=C=O  254 ± 8
O=CC1CC1 >> C/C=C/C=O  258 ± 8
O=CC1CC1 >> C=C/C=C\O  265 ± 8
O=CC1CC1 >> C=CCC=O  272 ± 8
O=CC1CC1 >> O[C@H]1[C@H]2C[C@@H]12  297 ± 1
O=CC1CC1 >> O[C@@H]1[C@H]2C[C@@H]12  297 ± 1
O=CC1CC1 >> OC1[C@@H]2C[C@@H]12  297 ± 1
O=CC1CC1 >> C=C(C)C=O  305 ± 9
O=CC1CC1 >> C1C[C@H]2O[C@@H]12  308 ± 1
O=CC1CC1 >> OC=C1CC1  316 ± 1
O=CC1CC1 >> C1=CC1.C=O  414 ± 2
CCCNCC(C)C >> C=CC.CC(C)CN  308 ± 2
CCCNCC(C)C >> C=NCCC.CCC  441 ± 2
CC#CC(=O)C1CC1 >> C=C=C=C(O)C1CC1  254 ± 2
CC#CC(=O)C1CC1 >> C=CCC(=O)C#CC  261 ± 9
CC#CC(=O)C1CC1 >> C=C/C=C(\O)C#CC  270 ± 8
CC#CC(=O)C1CC1 >> C#CC.O=C=C1CC1  400 ± 1
CC#CC(=O)C1CC1 >> C1CC1.C=C=C=C=O  437 ± 2
CC(C)(CPCO)CSN >> C=O.CC(C)(CP)CSN  228 ± 3
CC(C)(CPCO)CSN >> C=PCC(C)(C)CSN.O  233 ± 3
CC(C)(CPCO)CSN >> C=[PH](O)CC(C)(C)CSN  295 ± 3
CC(C)(CPCO)CSN >> CCC(C)(CPCO)SN  339 ± 3
BC(C)C#CCl.N1O[C@@H]2S[C@H]12 >> CC([BH2-][O+]1CC(=S)N1)C#CCl  166 ± 3
BC(C)C#CCl.N1O[C@@H]2S[C@H]12 >> CC([BH2-][SH+]C1=CON1)C#CCl  172 ± 3
C#CCPOC.C1=CC2=C(C1)C2 >> COPCC1=C[C@@H]2C=C3C[C@]13C2  76 ± 4
C#CCPOC.C1=CC2=C(C1)C2 >> COPCC1=C[C@@]23CC2=C[C@@H]1C3  80 ± 4
C#CCPOC.C1=CC2=C(C1)C2 >> C=C(CPOC)C1C=CC2=C1C2  128 ± 4
NC(Cl)C(=O)C#CCl >> Cl.N=CC(=O)C#CCl  133 ± 3
NC(Cl)C(=O)C#CCl >> N/C(Cl)=C(/O)C#CCl  306 ± 2
NC(Cl)C(=O)C#CCl >> O=C1C=C(Cl)NC1Cl  347 ± 2
C#CC(S)C=N.NOCCl >> C#C[C@@H](S)[C@H](N)NOCCl  165 ± 3